Lowest calculated barriers found (electronic energies, gas phase; reactants and products apart; closed-shell steps only)

**C1O[SiH2]1.CN1N=C1CO**

| product | barrier (kcal/mol) | reaction energy (kcal/mol) | kind |
|---|---|---|---|
| CN/C(CO)=N\[SiH]1CO1 | 18.2 ± 2.1 | -103.1 ± 0.6 |  |
| C/N=C(\CO)N1OC[SiH2]1 | 29.4 ± 2.1 | -35.4 ± 0.6 |  |

**CC1=NC(=O)N=CC1**

| product | barrier (kcal/mol) | reaction energy (kcal/mol) | kind |
|---|---|---|---|
| C=CN=C=O.CC#N | 41.6 ± 0.6 | 11.9 ± 0.6 | retro-[4+2] cycloaddition |
| C#N.C=C(C)N=C=O | 43.5 ± 0.6 | 15.7 ± 0.6 | retro-[4+2] cycloaddition |
| C=C1CC=NC(=O)N1 | 65.3 ± 0.6 | -3.2 ± 0.6 | [1,3] hydrogen shift |
| Cc1ccnc(O)n1 | 66.7 ± 0.6 | -23.4 ± 0.6 | [1,5] hydrogen shift |

**C=N/C(C)=C(\C)C(C)(C)NC**

| product | barrier (kcal/mol) | reaction energy (kcal/mol) | kind |
|---|---|---|---|
| C=N[C@@]1(C)CNC(C)(C)[C@@H]1C | 65.9 ± 2.2 | -21.1 ± 0.8 |  |

**C#CC/C=[O+]\C[SiH3]**

| product | barrier (kcal/mol) | reaction energy (kcal/mol) | kind |
|---|---|---|---|
| C=C=C/C=[O+]\C[SiH3] | 30.9 ± 0.5 | -16.9 ± 0.5 | [1,3] shift of a group |